Computed reactions and their energies (gas phase, electronic energies; products apart; machine-learned potential, ±0.4 kcal/mol)

S/C(C=[O:2])=C/[NH2:1] → S/C(C=[NH:1])=C/[OH:2] ([1,5] hydrogen shift): broken N1–H3; formed O2–H3; ΔE 6.5 kcal/mol

N/[CH:1]=[C:2](\C=O)[SH:3] → N[C@@H:1]1[C@H:2](C=O)[S:3]1 (rearrangement): broken S3–H4; formed C1–S3, C2–H4; ΔE 11.4 kcal/mol

O=C/[C:2](S)=C\[NH2:1] → O=C[CH:2](S)C=[NH:1] ([1,3] hydrogen shift): broken N1–H3; formed C2–H3; ΔE 13.5 kcal/mol

O=[CH:2]/C(S)=C\[NH2:1] → O=[C:2]=C(S)C=[NH:1].[H:3][H:4] (loss of hydrogen): broken N1–H3, C2–H4; formed H3–H4; ΔE 42.1 kcal/mol

N/[CH:1]=C(\C=O)[SH:2] → N[CH2:1]C(C=O)=[S:2] ([1,3] hydrogen shift): broken S2–H3; formed C1–H3; ΔE 13.6 kcal/mol